Hydrogen shift, calculated (gas phase, no zero-point energy; closed-shell steps only; ±2 kJ/mol)

barrier, reaction energy in kJ/mol
[SiH3][C@@H]1CCN[C@]2([BH2-][NH2+]2)O1>>[SiH3][C@@H]1CC[NH2+][C@]2([BH2-]N2)O1  172  100
COC(C)([O-])Cc1ccc(Cl)cc1>>COC(C)(O)Cc1c[c-]c(Cl)cc1  300  113
OC1(O)CCCCN1>>OC1(O)CC[CH-]C[NH2+]1  334  316
OC1CN=NCN1>>OC1C=N[N-]C[NH2+]1  265  140
C1OC[C@H]2N[SiH2][C@@H]12>>C1OCC2[NH2+][SiH2][C-]12  376  243
COC(C)([O-])Cc1ccccc1>>COC(C)(O)Cc1c[c-]ccc1  327  149